[1,3] shift of a group, calculated barrier (gas phase, no zero-point energy; closed-shell steps only)

(barrier; kJ/mol)
C=C=C(C)C(N)S → C=C(S)/C(C)=C/N: 207 ± 2
O=C1CCC1(Cl)Cl → ClC(Cl)=C1CCO1: 319 ± 2
C=N/C(C)=C(/O)CBr → C=NC(C)(Br)C(=C)O: 145 ± 2
COC(N)C#CCF → C=C=C(F)C(N)OC: 284 ± 2
CC[C@]1(/C=N/C)C[Si@H]1O → CCC1=CN(C)[SiH](O)C1: 70 ± 3
C/C=C1\CCOOO1 → CC1OOCCC1=O: 29 ± 8
CC1=C=C(CCF)CCNO1 → CC(=O)C1=C(CCF)CCN1: 88 ± 9
CCO/C=C(\C=O)CC → CCC(C=O)(C=O)CC: 297 ± 2
COS/C(=C/O)OOO → COSC(=O)C(O)OO: 10 ± 3
C/[S+]=C\OC(C)(C)C → CSC(C)[O+]=C(C)C: 293 ± 2